Calculated reaction energies (electronic energies, gas phase; reactants and products apart; closed-shell steps only; machine-learned potential, ±0.6 kcal/mol)

Start: C1=CC1.C=[N+](C)[O-]
1. CN1C[C@@H]2C[C@@H]2O1; ΔE -54 kcal/mol
2. C=CC=O.C=NC; ΔE -75 kcal/mol

* * *

Start: CCC(C=O)NCNC
1. C=NC(C=O)CC.CN; ΔE 17 kcal/mol
2. C=C.CNCN/C=C/O; ΔE 38 kcal/mol
3. C=NC.CCC(N)C=O; ΔE 16 kcal/mol
4. CC/C=C/O.CNC=N; ΔE 10 kcal/mol
5. CC/C(=C\O)NCNC; ΔE 8 kcal/mol

* * *

Start: CCC(F)(F)/C(C)=C\NO
1. CC/C(F)=C(C)\C=N\O.F; ΔE 4 kcal/mol
2. CC/C(F)=C(C)/C=N/O.F; ΔE 4 kcal/mol
3. CCC(F)(F)C(C)=C=N.O; ΔE -19 kcal/mol

* * *

Start: CC(=O)N[C]F.CCP(C)Cl
1. CCP(Cl)CC(C)=O.N[C]F; ΔE 0 kcal/mol

* * *

Start: CC[C@@H](ON)[C@H](S)/C(C)=C/S
1. CC[C@@H](ON)[C@H](S)[C@H](C)C=S; ΔE 0 kcal/mol
2. CC[C@H]1ON[C@](C)(CS)[C@H]1S; ΔE -15 kcal/mol
3. CC[C@@H](ON)[C@@H]1S[C@@H](S)[C@@H]1C; ΔE -2 kcal/mol
4. C/C(=C/S)CS.C/C=C\ON; ΔE 23 kcal/mol

* * *

Start: CC(C)=CCCC(C)Br
1. Br.C/C=C/CC=C(C)C; ΔE 22 kcal/mol
2. C=C(C)Br.C=CC(C)C; ΔE 28 kcal/mol
3. C=CC(=C)C.CC(C)Br; ΔE 21 kcal/mol
4. CC(C)[C@@H]1CC[C@H](Br)C1; ΔE -12 kcal/mol
5. CC(C)[C@@H]1CC[C@]1(C)Br; ΔE 3 kcal/mol